Computed reactant, transition state and product (gas phase, no zero-point energy; from a machine-learned potential, ±0.02 eV)

N=C[C@H]1CC[C@@H]1O → N/C=C/CCC=O

Start (Å)
N -0.328 1.355 2.589
C -0.152 1.274 1.330
C -0.358 0.089 0.454
C -1.074 0.265 -0.909
C -0.088 -0.761 -1.510
C 0.859 -0.434 -0.355
O 1.586 -1.524 0.144
H -0.671 0.463 2.949
H 0.212 2.173 0.827
H -0.788 -0.744 1.013
H -0.910 1.266 -1.309
H -2.134 0.037 -0.942
H -0.461 -1.777 -1.391
H 0.271 -0.617 -2.525
H 1.518 0.399 -0.618
H 2.217 -1.208 0.794

Saddle point (Å), 1.80 eV above the start
N 0.619 0.494 2.295
C -0.040 1.052 1.259
C -0.760 0.238 0.391
C -1.139 0.330 -1.073
C -0.126 -0.789 -1.408
C 0.873 -0.313 -0.342
O 1.543 -0.987 0.531
H 0.066 -0.285 2.653
H 0.302 2.027 0.923
H -1.068 -0.707 0.832
H -0.839 1.280 -1.513
H -2.180 0.134 -1.310
H -0.530 -1.766 -1.151
H 0.290 -0.811 -2.414
H 1.323 0.631 -0.683
H 1.365 -0.275 1.551

Product (Å), -0.47 eV from the start
N -0.254 1.000 2.777
C -0.235 1.029 1.383
C -0.763 0.108 0.573
C -0.791 0.238 -0.918
C -0.038 -0.903 -1.609
C 1.420 -0.885 -1.246
O 2.049 -1.845 -0.873
H -0.445 0.088 3.162
H 0.198 1.932 0.967
H -1.188 -0.796 1.001
H -0.351 1.196 -1.209
H -1.819 0.245 -1.287
H -0.450 -1.875 -1.345
H -0.108 -0.787 -2.695
H 1.915 0.100 -1.346
H 0.560 1.407 3.207

Changing bonds at start, saddle and product (Å; atoms numbered as listed): C3–C6 1.55, 1.87, 3.01; O7–H16 0.96, 1.26, 5.42; N1–H16 4.03, 1.30, 1.01